Calculated reactions and barriers (electronic energies, gas phase; products apart; machine-learned potential)

CC(C)CC(=O)C(=O)[CH2:1][CH:2]1C[O:3]1 → CC(C)CC(=O)C(=O)/[CH:1]=[CH:2]\C[OH:3] (rearrangement): broken C1-H4, C2-O3; formed O3-H4; Ea = 54.2 ± 0.5 kcal/mol   ΔE -11.7 ± 0.5 kcal/mol

CC(C)CC(=O)C(=O)C[CH:1]1[CH2:2][O:3]1 → CC(C)CC(=O)C(=O)C[C:1]([CH3:2])=[O:3] (rearrangement): broken C1-H4, C2-O3; formed C2-H4; Ea = 61.6 ± 2.1 kcal/mol   ΔE -29.1 ± 0.5 kcal/mol

CC(C)CC(=O)C(=O)C[CH:1]1[CH2:2][O:3]1 → CC(C)CC(=O)C(=O)C[CH2:1][CH:2]=[O:3] (rearrangement): broken C1-O3, C2-H4; formed C1-H4; Ea = 62.7 ± 2.1 kcal/mol   ΔE -24.7 ± 0.5 kcal/mol

CC(C)C[C:3](=O)[C:2](=O)[CH2:1]C1CO1 → CC(C)C[C:3](=O)[CH2:1]C1CO1.[O+]#[C-:2] (loss of carbon monoxide): broken C1-C2, C2-C3; formed C1-C3; Ea = 63.0 ± 0.5 kcal/mol   ΔE 1.0 ± 0.5 kcal/mol